Calculated start, saddle point and product (gas phase, electronic energies; machine-learned potential, ±1.8 kJ/mol)

COCCl.[F-] → COCF.[Cl-] (substitution at carbon)

Start (Å)
C 0.19 0.74 -0.82
O 0.29 0.85 0.54
C 0.03 -0.40 1.20
Cl 1.79 0.09 -1.54
H -0.60 0.03 -1.12
H 0.13 1.73 -1.24
H 0.91 -1.03 1.12
H -0.15 -0.16 2.24
H -0.84 -0.88 0.72
F -1.98 -1.01 -0.84

Saddle point (Å), 34 kJ/mol above the start
C 0.12 0.54 -0.79
O 0.23 0.68 0.51
C -0.08 -0.53 1.20
Cl 2.20 0.19 -1.46
H -0.21 -0.38 -1.22
H 0.02 1.45 -1.34
H 0.63 -1.30 0.92
H 0.01 -0.31 2.26
H -1.10 -0.80 0.94
F -2.06 0.42 -0.74

Product (Å), -110 kJ/mol from the start
C -0.42 0.82 -0.74
O -0.25 0.86 0.62
C -0.05 -0.44 1.17
Cl 2.30 -1.40 -1.36
H 0.23 0.09 -1.23
H -0.28 1.83 -1.12
H 0.74 -0.97 0.63
H 0.24 -0.29 2.21
H -0.98 -1.02 1.14
F -1.75 0.48 -1.05

Changing bonds at start, saddle and product (Å; atoms numbered as listed): C1–Cl4 1.88, 2.21, 3.57; C1–F10 2.79, 2.19, 1.41


NCC(O)(F)NO → F.NCC(=O)NO (loss of hydrogen fluoride)

Start (Å)
N 0.26 -0.35 1.58
C -0.66 0.29 0.65
C -0.28 -0.05 -0.78
O -0.65 -1.32 -1.18
F -0.97 0.86 -1.59
N 1.13 -0.00 -0.98
O 1.65 1.22 -0.47
H -0.08 -0.26 2.53
H 0.32 -1.34 1.38
H -1.71 -0.01 0.77
H -0.60 1.37 0.77
H -1.60 -1.30 -1.33
H 1.32 0.01 -1.97
H 1.93 0.94 0.41

Saddle point (Å), 100 kJ/mol above the start
N 0.47 -0.20 1.60
C -0.61 0.15 0.66
C -0.17 -0.24 -0.73
O -0.69 -1.25 -1.41
F -1.77 0.74 -1.47
N 1.02 0.13 -1.10
O 1.78 1.02 -0.39
H 0.28 0.21 2.51
H 0.51 -1.20 1.74
H -1.57 -0.33 0.85
H -0.75 1.22 0.67
H -1.53 -0.72 -1.68
H 1.40 -0.15 -1.99
H 1.69 0.67 0.53

Product (Å), -50 kJ/mol from the start
N 0.32 -0.04 1.52
C -0.44 0.55 0.41
C 0.08 -0.02 -0.89
O -0.63 -0.63 -1.70
F -2.92 -1.20 -0.73
N 1.39 0.13 -1.10
O 2.21 0.78 -0.21
H 0.11 0.45 2.38
H 0.03 -1.00 1.65
H -1.51 0.37 0.45
H -0.26 1.63 0.40
H -2.11 -1.02 -1.19
H 1.86 -0.34 -1.86
H 1.94 0.41 0.66

Changing bonds at start, saddle and product (Å; atoms numbered as listed): C3–F5 1.40, 2.01, 3.23; O4–H12 0.96, 1.03, 1.62; F5–H12 2.27, 1.49, 0.95